Isomers by computed energy, eV (electronic energies, gas phase; best shapes found; from a machine-learned potential)

isomer,energy
C=C[Si](C)(N)OCO,0.00
C=C[Si](N)(CO)OC,0.65 ± 0.02
C[Si]1(CO)CCNO1,2.29 ± 0.02
C[Si]1(ON)CCOC1,2.41 ± 0.03
C=C[Si](C)(CO)ON,2.79 ± 0.02
C[C@H]1OC[Si@@]1(C)ON,3.16 ± 0.02

isomer,energy
OC1C=C(CCCl)CSC1,0.00
ClCC[C@H]1CO[C@@H]2CS[C@H]12,0.38 ± 0.03
C=C(CCCl)[C@H]1SC[C@H]1O,0.79 ± 0.03
C/C(=C\C(O)C=S)CCCl,0.82 ± 0.03

isomer,energy
C[C@H]1C=N[C@H](S)[C@@]1(C)F,0.00
C[C@@H](/C=N\C=S)[C@H](C)F,0.65 ± 0.03
C[C@H]1C=[NH+][C@H]([S-])[C@@]1(C)F,0.83 ± 0.03

isomer,energy
CN=C=CNC=S,0.00
S=CN/C=C1/CN1,0.40 ± 0.02
C=C([NH-])/C=[NH+]/C=S,0.86 ± 0.09
S/C=N/C=C1/CN1,0.90 ± 0.02
C1=C2CN2SCN1,1.07 ± 0.02
C1NC(C2=NC2)S1,1.14 ± 0.02
SC1NC=C2CN21,1.50 ± 0.02

isomer,energy
CC1=CC(=N)C(C)O1,0.00
C/C=N/C=C/C(C)=O,0.45 ± 0.02
CCN=C=CC(C)=O,0.73 ± 0.02
CC(=O)/C=C1/NC1C,1.33 ± 0.02
CC(=O)[C@H]1[C@@H]2[C@H](C)N21,1.87 ± 0.02
C=C(O)/C=C1/NC1C,1.87 ± 0.02
CC(=O)[C@H]1[C@@H]2N[C@@]21C,2.11 ± 0.02

isomer,energy
CCC1(C)NOCO1,0.00
C=C(CC)OCON,0.73 ± 0.02
CCC(C)(N=O)OC,0.86 ± 0.02